Isomers, calculated energies in kJ/mol (gas phase, electronic energies; best shapes found; ±2 kJ/mol)

| isomer | energy |
|---|---|
| CBCC1(F)C=CCCN1 | 0 |
| C=N[C@]1(F)CCC[C@@H]1BC | 16 |
| C=CCC/N=C(\F)CBC | 59 |
| C=CCC(F)(CBC)N=C | 77 |

| isomer | energy |
|---|---|
| C=C(Cl)C(O)B(C)Cl | 0 |
| C[BH-](C#[O+])C(Cl)CCl | 55 |
| CBC(=O)C(Cl)CCl | 116 |

| isomer | energy |
|---|---|
| CCOC(=O)C1CN1 | 0 |
| CCO/C(O)=C/C=N | 18 |
| C=[NH+]/C=C(\[O-])OCC | 40 |
| C=N/C=C(\O)OCC | 50 |
| CCO/C(O)=C1/CN1 | 179 |
| CCO[C@]1(O)[C@H]2CN21 | 180 |
| CCO[C@@]1(O)[C@H]2N[C@H]21 | 222 |

| isomer | energy |
|---|---|
| O=C1CNBN1O | 0 |
| O=C1C=[NH+][BH2-]N1O | 138 |
| BN(O)C(=O)C=N | 214 |
| BN1OC(N)C1=O | 224 |
| BN(O)C(O)=C=N | 356 |